Isomers, calculated energies in eV (gas phase, electronic energies; best shapes found; ±0.03 eV)

| isomer | energy |
|---|---|
| C=C1NC(=O)C(O)=C1F | 0.00 |
| O=C1C(O)=C(F)C12CN2 | 2.38 |
| O=C=C(O)[C@@]1(F)[C@@H]2CN21 | 3.34 |
| O=C=C(O)/C(F)=C1/CN1 | 3.34 |